Loss of hydrogen chloride, calculated barrier and reaction energy (gas phase, electronic energies; products apart; closed-shell steps only; ±3 kJ/mol)

barrier, reaction energy in kJ/mol
NPC(Cl)(CO)NP>>Cl.N/P=C(/CO)NP  72  62
OCCNC(F)Cl>>Cl.OCC/N=C\F  110  48
NCC(CS)(CS)C(=O)Cl>>Cl.NCC1(CS)CSC1=O  124  24
NCC(CS)(CS)C(=O)Cl>>Cl.O=C1NCC1(CS)CS  125  36
NOC(O)(Cl)CO>>Cl.NO/C(O)=C/O  131  113
OCCNC(F)Cl>>Cl.OCC/N=C/F  137  56
CC(C)(C=N)/N=C\Cl>>Cl.[C-]#[N+]C(C)(C)C=N  142  65
CCSC(C)=C=C(C)Cl>>C=C(C#CC)SCC.Cl  175  82
CCC(Cl)OC(C)=C=S>>C/C=C/OC(C)=C=S.Cl  193  89
O[C@H]1C[C@](Cl)(Br)/C1=C\F>>Cl.OC1C=C(Br)/C1=C\F  194  75
C/C=C/C(C)(Cl)[SiH2]CBr>>CC=C=C(C)[SiH2]CBr.Cl  229  106
NOC(O)(Cl)CO>>Cl.NOC(O)C=O  231  65